Calculated start, saddle point and product (electronic energies, gas phase; ±0.03 eV)

C=C1C=NC[Si@@H](C)[C@@H]1C → CC1=CN=C[Si@@H](C)[C@@H]1C ([1,5] hydrogen shift)

22
reactant, positions in Å
C -1.21 1.65 1.61
C -0.71 1.15 0.47
C 0.02 2.04 -0.48
N 1.19 1.81 -0.95
C 1.89 0.63 -0.44
Si 0.83 -0.92 -0.51
C 1.50 -2.26 0.60
C -0.86 -0.29 0.05
C -1.92 -0.42 -1.06
H -1.73 1.01 2.31
H -1.09 2.69 1.86
H -0.47 2.95 -0.80
H 2.83 0.54 -0.98
H 2.14 0.80 0.61
H 0.73 -1.41 -1.90
H 2.52 -2.54 0.32
H 0.88 -3.16 0.53
H 1.50 -1.93 1.63
H -1.19 -0.86 0.92
H -2.88 -0.05 -0.72
H -2.04 -1.46 -1.37
H -1.63 0.15 -1.94

22
transition state, 2.34 eV above the reactant
C -0.21 1.40 1.59
C -0.86 1.22 0.33
C -0.21 2.07 -0.69
N 1.02 1.75 -0.97
C 1.67 0.71 -0.35
Si 0.75 -0.88 -0.47
C 1.39 -2.25 0.62
C -1.03 -0.21 -0.05
C -1.97 -0.44 -1.24
H -0.48 0.73 2.40
H -0.01 2.42 1.91
H -0.63 2.96 -1.13
H 2.74 0.86 -0.22
H 0.91 1.00 1.16
H 0.65 -1.34 -1.87
H 2.40 -2.54 0.33
H 0.76 -3.14 0.53
H 1.41 -1.95 1.66
H -1.37 -0.77 0.82
H -2.98 -0.10 -1.00
H -2.02 -1.49 -1.50
H -1.63 0.11 -2.11

22
product, -0.10 eV relative to the reactant
C -1.27 1.34 1.70
C -0.45 0.92 0.52
C 0.44 1.77 -0.03
N 1.24 1.58 -1.18
C 1.54 0.40 -1.58
Si 0.88 -1.13 -0.69
C 2.04 -1.68 0.66
C -0.74 -0.46 -0.05
C -1.80 -0.36 -1.15
H -2.33 1.26 1.48
H -1.06 2.37 1.99
H 0.54 2.76 0.39
H 2.15 0.35 -2.48
H -1.07 0.69 2.55
H 0.66 -2.22 -1.67
H 3.01 -1.97 0.26
H 1.63 -2.54 1.20
H 2.20 -0.87 1.38
H -1.12 -1.08 0.76
H -2.71 0.12 -0.78
H -2.07 -1.35 -1.53
H -1.43 0.24 -1.99

Bond lengths, start to saddle to product (Å; atoms in order): C5–H14 1.10, 1.71, 4.89; C1–H14 3.60, 1.27, 1.09